Calculated reactions, lowest barriers found (gas phase, electronic energies; reactants and products apart; from a machine-learned potential, ±0.9 kcal/mol)

**C=CO.CC(=O)OC(=O)Cc1ccco1**
→ CC(=O)OC(O)(CC=O)Cc1ccco1: activation energy 23.1 kcal/mol, reaction energy -19.6 kcal/mol
→ C=COC(=O)Cc1ccco1.CC(=O)O: activation energy 41.3 kcal/mol, reaction energy -9.2 kcal/mol

**C=CO.CC(=O)OC(=O)CC(F)F**
→ CC(O)(CC=O)OC(=O)CC(F)F: activation energy 18.0 kcal/mol, reaction energy -19.8 kcal/mol
→ CC(=O)OC(O)(CC=O)CC(F)F: activation energy 19.7 kcal/mol, reaction energy -19.1 kcal/mol
→ CC(=O)CC=O.O=C(O)CC(F)F: activation energy 25.4 kcal/mol, reaction energy -9.7 kcal/mol
→ C=COC(C)(O)OC(=O)CC(F)F: activation energy 38.4 kcal/mol, reaction energy -8.5 kcal/mol
→ C=C(OC(=O)CC(F)F)OC(C)O: activation energy 40.9 kcal/mol, reaction energy -2.9 kcal/mol